Calculated reaction energies (electronic energies, gas phase; relative to separate molecules; products apart, ions in contact; machine-learned potential)

CP(C)C[C:1](O)=[O:2].[O-][N+](=[CH2:3])[CH3:4] → CP(C)C[C:1](O)([OH:2])[CH2:3][N+]([O-])=[CH2:4] (addition): broken C4–H5; formed C1–C3, O2–H5; energy change -2 ± 3 kJ/mol

C=[N+:3]([CH3:4])[O-:5].CP(C)CC(=[O:1])[OH:2] → C=[N:3][OH:5].CP(C)CC([O:1][CH3:4])=[O:2] (exchange): broken O2–H6, N3–C4; formed O1–C4, H6–O5; energy change -5 ± 3 kJ/mol

C=[N+:2](C)[O-:3].C[P:1](C)CC(=O)O → C=[N:2]C.C[P:1](C)(CC(=O)O)=[O:3] (substitution at oxygen): broken N2–O3; formed P1–O3; energy change -282 ± 3 kJ/mol

C=[N+:3]([O-])[CH3:4].CP(C)C[C:1](O)=[O:2] → C=[N+:3]([O-])[C:1](O)(CP(C)C)[O:2][CH3:4] (two become one): broken N3–C4; formed C1–N3, O2–C4; energy change 39 ± 3 kJ/mol

CC(C)C[C:1](O)=[O:2].C[N+](=[CH2:3])[O-:4] → CC(C)C[C:1]1(O)[O:2][CH2:3]N(C)[O:4]1 ([3+2] cycloaddition): formed C1–O4, O2–C3; energy change -22 ± 3 kJ/mol

C=[N+:3](C)[O-:4].CC(C)CC(=[O:1])[OH:2] → C=[N+:3](C)[O:1]C(CC(C)C)=[O:2].[OH-:4] (exchange): broken O2–H5, N3–O4; formed O1–N3, H5–O4; energy change 266 ± 3 kJ/mol

O=C(O)C[SH:1].[O:2]=[O+:3][O-:4] → O=C(O)C[S+:1]=[O:2].[O-:3][OH:4] (exchange): broken S1–H5, O2–O3; formed S1–O2, H5–O4; energy change -193 ± 9 kJ/mol

O=C(O)C[SH:1].O=[O+][O-:2] → O=C(O)C[S-:1].O=[O+][OH:2] (hydrogen transfer between molecules): broken S1–H3; formed H3–O2; energy change -2 ± 9 kJ/mol

O=[C:2]([CH2:1]S)[OH:3].O=[O+][O-:4] → O=[C:2]=[O:3].[O-]O[OH:4].[SH+]=[CH2:1] (loss of carbon dioxide): broken C1–C2, O3–H5; formed H5–O4; energy change 22 ± 9 kJ/mol